Lowest calculated barriers found (electronic energies, gas phase; reactants and products apart; closed-shell steps only; from a machine-learned potential)

{
 "reactant": "C=CC(N)=C=O.CC(=O)/N=C/N",
 "reactions_kj_mol": [
  {
   "product": "C=C[C@@]1(N)C(=O)OC(C)=N[C@@H]1N",
   "barrier": 18,
   "reaction_energy": -142,
   "error": 4,
   "type": "[4+2] cycloaddition"
  },
  {
   "product": "CC1=N[C@@H](N)C[C@H](C(N)=C=O)O1",
   "barrier": 101,
   "reaction_energy": -58,
   "error": 4,
   "type": "[4+2] cycloaddition"
  },
  {
   "product": "C=CC(=[NH2+])C(=O)C(N)/N=C(/C)[O-]",
   "barrier": 106,
   "reaction_energy": 22,
   "error": 4,
   "type": "addition"
  }
 ]
}

---

{
 "reactant": "CC(=O)c1ccco1",
 "reactions_kj_mol": [
  {
   "product": "C=C(O)c1ccco1",
   "barrier": 287,
   "reaction_energy": 50,
   "error": 1,
   "type": "[1,3] hydrogen shift"
  },
  {
   "product": "C=C=O.c1ccoc1",
   "barrier": 354,
   "reaction_energy": 136,
   "error": 2,
   "type": "loss of ketene"
  },
  {
   "product": "CC(=O)C=C=CC=O",
   "barrier": 376,
   "reaction_energy": 125,
   "error": 2
  },
  {
   "product": "C=C=CC(=O)C(C)=O",
   "barrier": 420,
   "reaction_energy": 134,
   "error": 1
  },
  {
   "product": "CC1C=CC(=C=O)O1",
   "barrier": 441,
   "reaction_energy": 150,
   "error": 1,
   "type": "[1,5] shift of a group"
  }
 ]
}

---

{
 "reactant": "CC1(S)CC(=O)C=N1",
 "reactions_kj_mol": [
  {
   "product": "CC1([S-])CC(=O)C=[NH+]1",
   "barrier": 140,
   "reaction_energy": 100,
   "error": 2,
   "type": "[1,3] hydrogen shift"
  },
  {
   "product": "C=C(O)/C=N\\C(C)=S",
   "barrier": 237,
   "reaction_energy": 74,
   "error": 2
  },
  {
   "product": "CC12CC(=O)CN1S2",
   "barrier": 268,
   "reaction_energy": 57,
   "error": 9
  },
  {
   "product": "CC1(S)C=C(O)C=N1",
   "barrier": 320,
   "reaction_energy": 33,
   "error": 2,
   "type": "[1,3] hydrogen shift"
  },
  {
   "product": "CC(=O)/C=N\\C(C)=S",
   "barrier": 325,
   "reaction_energy": 53,
   "error": 2
  }
 ]
}

---

{
 "reactant": "O=CCCCl",
 "reactions_kj_mol": [
  {
   "product": "C=C.Cl.[C-]#[O+]",
   "barrier": 237,
   "reaction_energy": 84,
   "error": 2
  },
  {
   "product": "C=C.O=CCl",
   "barrier": 249,
   "reaction_energy": 89,
   "error": 2,
   "type": "loss of ethylene"
  },
  {
   "product": "C=CC=O.Cl",
   "barrier": 253,
   "reaction_energy": 68,
   "error": 1,
   "type": "loss of hydrogen chloride"
  },
  {
   "product": "O/C=C/CCl",
   "barrier": 286,
   "reaction_energy": 33,
   "error": 2,
   "type": "[1,3] hydrogen shift"
  },
  {
   "product": "CC(Cl)C=O",
   "barrier": 325,
   "reaction_energy": -2,
   "error": 2
  },
  {
   "product": "C=CCl.C=O",
   "barrier": 345,
   "reaction_energy": 136,
   "error": 1,
   "type": "loss of formaldehyde"
  },
  {
   "product": "ClC1CCO1",
   "barrier": 356,
   "reaction_energy": 75,
   "error": 2
  },
  {
   "product": "C=C=O.CCl",
   "barrier": 378,
   "reaction_energy": 92,
   "error": 8,
   "type": "loss of chloromethane"
  }
 ]
}

---

{
 "reactant": "CN(C)CC=O.c1cc[nH]c1",
 "reactions_kj_mol": [
  {
   "product": "CN(C)C[C@@H]1O[C@@H]2C=C[C@H]1N2",
   "barrier": 113,
   "reaction_energy": 49,
   "error": 3,
   "type": "[4+2] cycloaddition"
  },
  {
   "product": "CN(C)C[C@@H](O)[C@@H]1C=C=CN1",
   "barrier": 347,
   "reaction_energy": 227,
   "error": 3,
   "type": "addition"
  }
 ]
}

---

{
 "reactant": "O=CCc1ccc([N+](=O)[O-])cc1.[N-]=[N+]=N",
 "reactions_kj_mol": [
  {
   "product": "O=CCC1=CC=C([N+](=O)[O-])[C@@H]2N=NN[C@H]12",
   "barrier": 140,
   "reaction_energy": 36,
   "error": 5,
   "type": "[3+2] cycloaddition"
  }
 ]
}

---

{
 "reactant": "COC1=NC(C)NC=N1",
 "reactions_kj_mol": [
  {
   "product": "C/C=N/C(=N\\C=N)OC",
   "barrier": 120,
   "reaction_energy": 76,
   "error": 3,
   "type": "ring opening"
  },
  {
   "product": "COC1=NCNC(C)=N1",
   "barrier": 229,
   "reaction_energy": -8,
   "error": 3,
   "type": "[1,5] hydrogen shift"
  },
  {
   "product": "COC1=NC=NC(C)N1",
   "barrier": 233,
   "reaction_energy": -9,
   "error": 3,
   "type": "[1,5] hydrogen shift"
  },
  {
   "product": "CO[C@@]12N=C(C)N[C@@H]1N2",
   "barrier": 260,
   "reaction_energy": 100,
   "error": 3
  },
  {
   "product": "C=CN/C=N\\C(=N)OC",
   "barrier": 274,
   "reaction_energy": 80,
   "error": 3
  },
  {
   "product": "COC1=N[C@@H]2N[C@]2(C)N1",
   "barrier": 362,
   "reaction_energy": 77,
   "error": 3
  }
 ]
}

---

{
 "reactant": "C=CC(=C)OC.O=CCCF",
 "reactions_kj_mol": [
  {
   "product": "COC1=CCOC(CCF)C1",
   "barrier": 98,
   "reaction_energy": -113,
   "error": 3,
   "type": "[4+2] cycloaddition"
  },
  {
   "product": "C=C(CCO/C=C\\CF)OC",
   "barrier": 174,
   "reaction_energy": -20,
   "error": 3,
   "type": "addition"
  },
  {
   "product": "CO/C(C)=C/CC(C=O)CF",
   "barrier": 193,
   "reaction_energy": -88,
   "error": 3,
   "type": "addition"
  },
  {
   "product": "C=CC(=C)OC.O/C=C\\CF",
   "barrier": 271,
   "reaction_energy": 29,
   "error": 3,
   "type": "[1,3] hydrogen shift"
  },
  {
   "product": "C=C(CCC(C=O)CF)OC",
   "barrier": 313,
   "reaction_energy": -93,
   "error": 4,
   "type": "addition"
  }
 ]
}

---

{
 "reactant": "O=CC[SiH3].O=CO",
 "reactions_kj_mol": [
  {
   "product": "O=COC(O)C[SiH3]",
   "barrier": 38,
   "reaction_energy": -49,
   "error": 2,
   "type": "addition"
  },
  {
   "product": "OC(O)O/C=C\\[SiH3]",
   "barrier": 148,
   "reaction_energy": 33,
   "error": 2,
   "type": "addition"
  },
  {
   "product": "O=CC[SiH2]OC=O.[H][H]",
   "barrier": 190,
   "reaction_energy": -70,
   "error": 2
  }
 ]
}

---

{
 "reactant": "NCC/C=C\\ON=O",
 "reactions_kj_mol": [
  {
   "product": "NC/C=C/C1ON1O",
   "barrier": 199,
   "reaction_energy": 83,
   "error": 2
  },
  {
   "product": "C=CCON=O.C=N",
   "barrier": 225,
   "reaction_energy": 104,
   "error": 2
  }
 ]
}

---

{
 "reactant": "O=C1CN[C@@H](CO)C[C@@H]1O",
 "reactions_kj_mol": [
  {
   "product": "OC[C@H]1C[C@@H]2O[C@]2(O)CN1",
   "barrier": 242,
   "reaction_energy": 65,
   "error": 3
  },
  {
   "product": "O=CCC(CO)NC[C]O",
   "barrier": 305,
   "reaction_energy": 292,
   "error": 3
  },
  {
   "product": "NCC(=O)C(O)C/C=C\\O",
   "barrier": 321,
   "reaction_energy": 44,
   "error": 3
  },
  {
   "product": "O=CCNC(/C=C/O)CO",
   "barrier": 331,
   "reaction_energy": 101,
   "error": 3
  },
  {
   "product": "C=N[C@@H](CO)C[C@H](O)C=O",
   "barrier": 358,
   "reaction_energy": 74,
   "error": 3
  },
  {
   "product": "C=O.O=C1CNCCC1O",
   "barrier": 395,
   "reaction_energy": 83,
   "error": 3,
   "type": "loss of formaldehyde"
  },
  {
   "product": "CC(O)C(=O)C/N=C/CO",
   "barrier": 450,
   "reaction_energy": 60,
   "error": 3
  }
 ]
}

---

{
 "reactant": "CC1OCPO1.NP(F)C(=O)N1OS1",
 "reactions_kj_mol": [
  {
   "product": "C[C@@H]1OP[C@H]([C@@](O)(N2OS2)P(N)F)O1",
   "barrier": 311,
   "reaction_energy": -68,
   "error": 4,
   "type": "addition"
  }
 ]
}